Calculated barriers for different R in [R]CC(=O)OO[N+](=O)[O-] (electronic energies, gas phase; products apart; closed-shell steps only; lowest routes found; from a machine-learned potential, ±0.03 eV)

R = 4-methylphenyl: Cc1ccc(CC(=O)OO[N+](=O)[O-])cc1 → Cc1ccc(C=C=O)cc1.O=[N+]([O-])OO

R,barrier / eV,reaction energy / eV
H,2.66,+1.59
cyano,2.84,+1.35
propynyl,2.95,+1.43
vinyl,2.97,+1.42
4-methylphenyl,3.09,+1.48
4-pyridyl,3.11,+1.39
4-aminophenyl,3.12,+1.51
isopropyl,3.17,+1.66
propargyl,3.21,+1.67
benzyl,3.22,+1.65